Lowest calculated barriers found (gas phase, electronic energies; relative to separate molecules)

reaction, barrier, reaction energy (kcal/mol)
FC(S)C1CC1.NC/C=C\[SiH3] -> NCC[C@H]([SiH3])S[C@@H](F)C1CC1 | 46.7 ± 0.8 | -23.2 ± 0.8
FC(S)C1CC1.NC/C=C\[SiH3] -> NCC[C@H]([SiH3])S[C@H](F)C1CC1 | 49.9 ± 0.8 | -23.1 ± 0.8
FC(S)C1CC1.NC/C=C\[SiH3] -> C[C@H](C[SiH2]/C=C\CN)[C@H](F)S | 100.4 ± 2.1 | -37.5 ± 0.8
CC1=C(Cl)NN1.CNC1=P2(C)OC12 -> C/N=C1\[C@H]([C@]2(Cl)NN[C@H]2C)OP1C | 36.6 ± 1.0 | -34.7 ± 0.9
CC1=C(Cl)NN1.CNC1=P2(C)OC12 -> CN[C@H]1[C@H](N2NC(C)=C2Cl)OP1C | 48.4 ± 1.0 | -25.0 ± 0.9